Easiest computed reactions found for C1O[C@@H]1[C@@H]1CO1, by partner (gas phase, electronic energies; relative to separate molecules; closed-shell steps only; machine-learned potential)

- furan → O[C@@H](Cc1ccco1)[C@@H]1CO1 (barrier 57.9 ± 0.4 kcal/mol, reaction energy -42.1 ± 0.4 kcal/mol)
- hydrogen bromide → O[C@@H](CBr)[C@@H]1CO1 (barrier 30.6 ± 0.5 kcal/mol, reaction energy -34.0 ± 0.5 kcal/mol)
- hydroxyborane → OBOCCC1CO1 (barrier 36.4 ± 0.6 kcal/mol, reaction energy -75.4 ± 0.6 kcal/mol)
- methyl vinyl ether → CO[C@H]1C[C@H]([C@@H]2CO2)CO1 (barrier 58.9 ± 2.1 kcal/mol, reaction energy -51.2 ± 0.4 kcal/mol)
- hydrogen cyanide → N#C[C@@H](CO)[C@@H]1CO1 (barrier 54.2 ± 0.6 kcal/mol, reaction energy -40.7 ± 0.6 kcal/mol)
- silane → [SiH3]OCCC1CO1 (barrier 54.4 ± 0.6 kcal/mol, reaction energy -63.6 ± 0.5 kcal/mol)
- cyclopentadiene → C1=C[C@@H]2C[C@H]1CO[C@@H]2[C@@H]1CO1 (barrier 66.7 ± 0.5 kcal/mol, reaction energy -37.6 ± 0.5 kcal/mol)